Ring opening, calculated (electronic energies, gas phase; closed-shell steps only; machine-learned potential)

barrier, reaction energy in kJ/mol
C[C@@](Cl)(O[C@@H](N)F)[C@@H]1CN1 | [CH2-]/[NH+]=C/[C@](C)(Cl)O[C@@H](N)F | 198 ± 3 | 82 ± 3
CC[C@@]1(N)C(=O)[C@H]1C | C/C=C(/[O-])C(=[NH2+])CC | 54 ± 2 | -18 ± 2
CC1NC2(CC2)N=CS1 | C/C=[NH+]\C1(/N=C\[S-])CC1 | 149 ± 3 | 129 ± 3
NC1=CC(Cl)O1 | NC(=O)/C=C/Cl | 70 ± 2 | -152 ± 2
OC1=C(F)C(S)C1 | C=C(O)/C(F)=C/S | 124 ± 2 | -48 ± 2
CC[C@@]1(N)C(=O)[C@H]1C | C/C=C(\[O-])C(=[NH2+])CC | 38 ± 2 | -47 ± 2
C=C1COC12C=C(Cl)C2=O | C=C1CO/C1=C/C(Cl)=C=O | 102 ± 3 | 6 ± 3
C=C[C@@H]1S[C@H](C)N1O | C=CC([N-]O)/[S+]=C/C | 227 ± 9 | 221 ± 9
C[C@@H]1[C@@H](C=O)N1C | C/C=[N+](C)\C=C\[O-] | 156 ± 2 | 26 ± 2
[NH2+]=C1CC(F)=C1[O-] | N[C]CC(F)=C=O | 126 ± 2 | 119 ± 2
NC1=C2C=CC2C1 | C=C(N)C1=CC=C1 | 113 ± 3 | -23 ± 2
CC=C=C1NN1C | CC=C=[C-]/[NH+]=N\C | 154 ± 9 | 25 ± 2
OC1=NCCN1 | C=N[C-](O)[NH+]=C | 344 ± 9 | 228 ± 2
CC1=C(CO)OC1C | C/C=C(\C)C(=O)CO | 108 ± 1 | -116 ± 1
CN(S)C1=C(CCl)OC1(C)S | C/C(S)=C(\C(=O)CCl)N(C)S | 76 ± 3 | -91 ± 3